[R]C=O with methylamine (addition): calculated barriers for 11 substituents R (gas phase, electronic energies; relative to separate molecules; lowest routes found; from a machine-learned potential)

R = silyl: CN.O=C[SiH3] → CNC(O)[SiH3]

barrier, kcal/mol
C#CCC=O.CN → C#CCC(O)NC: 21.4 ± 0.5
CN.O=C[SiH3] → CNC(O)[SiH3]: 21.8 ± 0.4
C=O.CN → CNCO: 22.8 ± 0.3
CN.O=CC(=O)O → CNC(O)C(=O)O: 23.2 ± 0.5
CC(=O)OC=O.CN → CNC(O)OC(C)=O: 23.3 ± 0.6
CN.NCC=O → CNC(O)CN: 24.6 ± 0.4
CC#CC=O.CN → CC#CC(O)NC: 25.8 ± 0.5
CCC=O.CN → CCC(O)NC: 26.8 ± 0.4
CN.O=Cc1ccc(F)cc1 → CNC(O)c1ccc(F)cc1: 27.4 ± 0.8
CN.O=CC1CC1 → CNC(O)C1CC1: 27.9 ± 0.5
CC(=O)NC=O.CN → CNC(O)NC(C)=O: 30.7 ± 0.6